Calculated reaction path (gas phase, electronic energies; ±3 kJ/mol)

CC(=O)SCOC(F)(F)F → C=S.CC(=O)OC(F)(F)F

Start (Å)
C 0.846 1.758 -1.960
C 0.002 0.873 -1.088
O -0.951 1.245 -0.459
S 0.552 -0.837 -1.110
C -0.642 -1.545 0.030
O -0.104 -1.839 1.317
C -0.186 -0.865 2.242
F 0.550 0.204 1.938
F 0.255 -1.360 3.384
F -1.437 -0.440 2.421
H 1.898 1.645 -1.704
H 0.532 2.789 -1.830
H 0.722 1.462 -3.001
H -1.484 -0.857 0.100
H -0.954 -2.502 -0.370

Saddle point (Å), 221 kJ/mol above the start
C 0.885 1.162 -1.389
C -0.353 0.385 -1.126
O -1.464 0.700 -0.928
S -0.054 -1.562 -1.546
C -1.034 -2.064 -0.367
O 0.407 -0.522 0.877
C 0.193 0.251 1.864
F 0.653 1.534 1.673
F 0.752 -0.147 3.035
F -1.142 0.417 2.156
H 1.751 0.610 -1.043
H 0.807 2.105 -0.858
H 0.945 1.336 -2.465
H -1.653 -1.352 0.165
H -1.093 -3.121 -0.140

Product (Å), 60 kJ/mol from the start
C 1.158 1.207 -1.320
C 0.164 0.905 -0.252
O -1.025 0.900 -0.337
S 0.073 -2.380 -1.307
C -1.482 -2.227 -0.919
O 0.837 0.642 0.935
C 0.100 0.369 2.051
F -0.679 1.383 2.395
F 0.958 0.150 3.031
F -0.654 -0.710 1.905
H 1.851 0.376 -1.410
H 1.723 2.096 -1.044
H 0.636 1.368 -2.255
H -1.893 -1.280 -0.581
H -2.164 -3.069 -0.982

Bond lengths, start to saddle to product (Å; atoms in order): C2–S4 1.80, 2.01, 3.45; C5–O6 1.43, 2.45, 4.13; C2–O6 3.63, 2.33, 1.39